[1,3] hydrogen shift, calculated (gas phase, electronic energies; closed-shell steps only; machine-learned potential, ±0.6 kcal/mol)

barrier, reaction energy in kcal/mol
CCC(=S)C(S)(CC)NC | C/C=C(\S)C(S)(CC)NC | 62.8 | +3.3
CC[C@H](N)[C@@H](O)/N=N/C | C=NN[C@H](O)[C@@H](N)CC | 67.4 | -1.4
C[C@]1(NN)NCN[C@]1(O)F | C[C@]1([N-]N)[NH2+]CN[C@]1(O)F | 55.0 | +50.3
C/C=C/N/C(=C/C=O)CC | CC/C=N/C(=C/C=O)CC | 70.5 | +0.9
C=CCC(CF)C(N)=O | C=CC/C(CF)=C(/N)O | 66.2 | +23.0
CCNCCBr | CC[NH2+]C[CH-]Br | 64.9 | +58.5
O=C1C=C(Br)CC1Br | OC1=C(Br)CC(Br)=C1 | 75.8 | +10.0
C/C=N/C1C=CCS1 | C=CNC1C=CCS1 | 69.7 | +4.4
CC1CN(C)C1=O | CC1=C(O)N(C)C1 | 89.6 | +33.5